Easiest reactions found, calculated (gas phase, no zero-point energy; products apart; from a machine-learned potential, ±3 kJ/mol)

reaction, barrier, reaction energy (kJ/mol)
CS[C@H]1CO[C@](F)([SiH3])[C@H]1C>>CS[C@H]1CO[C@@H]([SiH2]F)[C@H]1C  90  -181
CS[C@H]1CO[C@](F)([SiH3])[C@H]1C>>CS[C@H]1COC(=[SiH2])[C@H]1C.F  242  142
CS[C@H]1CO[C@](F)([SiH3])[C@H]1C>>CSC(CO)/C(C)=C(\F)[SiH3]  363  44